Computed activation energies (gas phase, electronic energies; relative to separate molecules; closed-shell steps only)

Reactions of C=N/C(OC(C)=O)=C(/N)CC
  C/C=C(N)/C(=N\C)OC(C)=O   barrier 39 ± 1 kcal/mol
  C/C=C(N)\C(=N/C)OC(C)=O   barrier 40 ± 1 kcal/mol
  CCC(N)=C=NCOC(C)=O   barrier 51 ± 1 kcal/mol
  C=NC(=O)C(=N)CC.CC=O   barrier 57 ± 1 kcal/mol
  C/N=C(\OC(C)=O)C1(N)CC1   barrier 79 ± 2 kcal/mol

Reactions of C=C(/C=C/C(C)S)CS
  C[C@@H](S)[C@H]1C=C(CS)C1   barrier 47 ± 1 kcal/mol
  C[C@@H](S)/C=C/[C@]1(C)CS1   barrier 50 ± 2 kcal/mol
  CC(S)CC=C1CSC1   barrier 55 ± 2 kcal/mol
  C=C=CCC(C)S.C=S   barrier 58 ± 1 kcal/mol
  C=C(CS)[C@H]1C[C@H](S)C1   barrier 81 ± 2 kcal/mol

Reactions of C=C1CSCC(C)=N1
  CC1=CSCC(C)=N1   barrier 54 ± 1 kcal/mol
  CC12CSCC(=N1)C2   barrier 59 ± 1 kcal/mol

Reactions of C=C(C=O)CN(CC)OC=N
  C=C(C=O)C/N=C\C.NC=O   barrier 40 ± 1 kcal/mol
  C/C=N\OC=N.C=C(C)C=O   barrier 49 ± 1 kcal/mol
  CCN1CC(=C=O)CNCO1   barrier 70 ± 1 kcal/mol

Reactions of CC(C)[SiH2]N.C[C@@]1(F)C[C@@H]1F
  CC(C)[SiH](N)F.C[C@H]1C[C@@H]1F   barrier 61 ± 1 kcal/mol

Reactions of C=C1[C@H](C(C)C)SN[C@@H]1C
  C=C(C(=S)C(C)C)C(C)N   barrier 66 ± 1 kcal/mol

Reactions of CC(CF)CN(S)C#N
  C=C(C)CF.N=C=NS   barrier 55 ± 1 kcal/mol
  CC(CF)CN([S-])C#[NH+]   barrier 61 ± 1 kcal/mol
  C=C(C)CN(S)C#N.F   barrier 64 ± 1 kcal/mol
  CC1(CF)CN(S)[C]N1   barrier 70 ± 1 kcal/mol

Reactions of CN(F)[C@@H]1C[SiH2][C@@](C)(Cl)C1
  C=N[C@@H]1C[SiH2][C@@](C)(Cl)C1.F   barrier 45 ± 1 kcal/mol
  C/N=C1\C[SiH2]C(C)(Cl)C1.F   barrier 48 ± 1 kcal/mol